Calculated reaction path (gas phase, no zero-point energy; from a machine-learned potential, ±0.7 kcal/mol)

C=C(C)N(NCC)OCP → C=C(C)/N=N\CC.OCP

25
reactant, positions in Å
C -1.059 2.631 -0.561
C -0.175 1.915 0.138
C 0.372 2.350 1.461
N 0.429 0.736 -0.385
N -0.226 0.203 -1.480
C -1.485 -0.513 -1.235
C -1.324 -2.021 -1.132
O 0.488 -0.225 0.724
C 1.721 -0.912 0.640
P 1.752 -2.067 2.093
H -1.392 3.581 -0.170
H -1.418 2.310 -1.524
H 0.052 1.686 2.260
H 1.462 2.340 1.444
H 0.034 3.361 1.679
H 0.436 -0.362 -1.993
H -2.168 -0.271 -2.052
H -1.918 -0.107 -0.324
H -0.716 -2.289 -0.272
H -0.854 -2.421 -2.032
H -2.298 -2.501 -1.031
H 2.556 -0.211 0.725
H 1.806 -1.445 -0.310
H 1.007 -3.110 1.499
H 2.995 -2.646 1.752

25
transition state, 32.1 kcal/mol above the reactant
C -1.429 2.824 -0.091
C -0.425 1.970 0.117
C 0.363 1.837 1.381
N 0.141 1.219 -0.947
N -0.542 0.310 -1.492
C -1.845 -0.222 -1.068
C -1.754 -1.073 0.189
O 1.301 -0.754 -0.583
C 2.483 -1.385 -0.269
P 2.198 -2.694 1.041
H -1.750 3.482 0.703
H -1.900 2.921 -1.059
H 0.349 0.806 1.733
H 1.406 2.087 1.188
H -0.038 2.502 2.143
H 0.099 -0.327 -1.988
H -2.193 -0.810 -1.915
H -2.522 0.615 -0.928
H -1.420 -0.479 1.035
H -1.051 -1.888 0.050
H -2.747 -1.467 0.411
H 3.202 -0.676 0.173
H 2.981 -1.826 -1.143
H 1.680 -3.692 0.181
H 3.498 -3.267 1.046

25
product, -18.3 kcal/mol relative to the reactant
C -1.441 3.219 -0.289
C -0.617 2.413 0.377
C -0.254 2.527 1.821
N 0.149 1.415 -0.327
N -0.274 0.256 -0.462
C -1.569 -0.168 0.098
C -1.309 -1.288 1.093
O 1.164 -1.437 -2.319
C 2.373 -1.873 -1.741
P 2.045 -3.213 -0.486
H -1.935 4.033 0.220
H -1.617 3.090 -1.347
H -0.539 1.623 2.363
H 0.823 2.645 1.929
H -0.754 3.380 2.272
H 0.702 -0.884 -1.668
H -2.139 -0.548 -0.749
H -2.117 0.660 0.544
H -0.763 -0.917 1.960
H -0.718 -2.081 0.639
H -2.253 -1.705 1.435
H 2.904 -1.059 -1.239
H 3.006 -2.239 -2.547
H 1.821 -4.259 -1.409
H 3.393 -3.577 -0.256

Changing bonds at start, saddle and product (Å; atoms numbered as listed): N4–O8 1.47, 2.32, 3.62; N5–H16 1.01, 1.03, 1.93; O8–H16 2.72, 1.90, 0.97